Isomers by computed energy, eV (gas phase, electronic energies; best shapes found; ±0.03 eV)

C=C/C(F)=C(\C)Cl < CC1=C(F)C(Cl)C1 < CC1(Cl)CC=C1F < CC1(Cl)C/C1=C/F < CC(F)(Cl)C1=CC1
0.00, 0.25, 0.31, 0.95, 1.41

CC[Si](C)(C)OP(=O)(O)OC < COP(=O)(O)OC[Si](C)(C)C < COP1(C)(O)OC[Si](C)(C)O1 < C[OH+]P(=O)([O-])OC[Si](C)(C)C < COP1(O)(O)OC1[Si](C)(C)C < C[Si](C)(C)COP1(O)(O)CO1
0.00, 1.82, 2.12, 3.13, 3.66, 3.90